Addition: 10 computed examples (gas phase, electronic energies; relative to separate molecules; closed-shell steps only; machine-learned potential)

(barrier, reaction energy; kJ/mol)
C=NC=C=NC.SC1(Cl)CNC1>>CN=C=CNCN1CC(S)(Cl)C1  152 ± 4  -63 ± 4
C=C1OC1(F)Cl.NC(=O)O>>C[C@@]1(OC(=N)O)O[C@@]1(F)Cl  218 ± 3  -37 ± 3
C=C1NS1.C=CC1C2=C1C2>>C=C[C@@H]1[C@@H]2C[C@]12CC1=NS1  -14 ± 3  -360 ± 3
C=C1C/C1=C\C.CS/C=C(\C)Cl>>C/C=C1\CC1(C)C/C(Cl)=C\SC  197 ± 9  -145 ± 4
Cc1nnc[nH]c1=O.O=NCC1CC1>>C[C@@]1([C@@H]2C[C@H]2CN=O)N=NCNC1=O  265 ± 4  -7 ± 4
O=CC(=O)O.OC[SiH](O)O>>O=C(O)[C@@H](O)O[Si@H](O)CO  166 ± 3  -52 ± 3
FCC1=C(S)C1.OC1=NCC=C1>>OC1=NCC[C@@H]1[C@@]1(CF)CC1=S  97 ± 4  -155 ± 4
C/C(BN)=C\N.OCSC[SiH3]>>C[C@@H](BN)[C@@H](N)[C@H](O)SC[SiH3]  332 ± 3  -67 ± 3
C=CBOC.S=CCC1CP1>>COBCCS/C=C/C1CP1  86 ± 3  -92 ± 3
N=CC=C=CO.NC/C(O)=C\Cl>>N=C[C@@H](/C=C/O)[C@H](Cl)C(=O)CN  127 ± 4  -177 ± 4